Calculated reactions, lowest barriers found (gas phase, no zero-point energy; relative to separate molecules; products apart, ions in contact; closed-shell steps only)

C=[N+](C)[O-].C[Si](C)(Cl)CC=O

| product | barrier (kJ/mol) | reaction energy (kJ/mol) | kind |
|---|---|---|---|
| CN1COC(C[Si](C)(C)Cl)O1 | 37 ± 3 | -77 ± 3 | [3+2] cycloaddition |
| C=NOC(C[Si](C)(C)Cl)OC | 256 ± 3 | -55 ± 3 |  |

C=[N+](C)[O-].C[Si](C)(Cl)CCO

| product | barrier (kJ/mol) | reaction energy (kJ/mol) | kind |
|---|---|---|---|
| CN(CCl)O[Si](C)(C)CCO | 97 ± 3 | -54 ± 3 |  |
| C=NC.C[Si](C)(Cl)OCCO | 169 ± 3 | -233 ± 3 |  |
| CN(O)CC[Si](C)(Cl)CCO | 171 ± 3 | -69 ± 3 | addition |
| CN(C)CO[Si](C)(Cl)CCO | 223 ± 3 | -300 ± 3 |  |

C=[N+](C)[O-].C[Si](C)(Cl)COC(F)(F)F

| product | barrier (kJ/mol) | reaction energy (kJ/mol) | kind |
|---|---|---|---|
| CN(CCOC(F)(F)F)O[Si](C)(C)Cl | 175 ± 4 | -203 ± 4 |  |
| C=NO[Si](C)(C)COC(F)(F)Cl.CF | 343 ± 4 | 63 ± 4 |  |

C=[N+](C)[O-].C[Si](C)(Cl)CC(N)=O

| product | barrier (kJ/mol) | reaction energy (kJ/mol) | kind |
|---|---|---|---|
| C=NC.C[Si](C)(Cl)CC1(N)OO1 | 260 ± 4 | 200 ± 4 |  |

C[Si](C)(Cl)CN.O=[O+][O-]

| product | barrier (kJ/mol) | reaction energy (kJ/mol) | kind |
|---|---|---|---|
| C[Si](C)(Cl)C=[NH2+].[O-]OO | 55 ± 9 | 7 ± 9 | hydrogen transfer between molecules |
| C[Si](C)(Cl)OOOCN | 60 ± 9 | -320 ± 3 |  |
| COOO[Si](C)(Cl)CN | 120 ± 9 | -262 ± 3 |  |
| C[Si](C)(CN)O[O+]=O.[Cl-] | 145 ± 9 | 92 ± 9 | substitution at silicon |

C[Si](C)(Cl)C[SiH3].O=[O+][O-]

| product | barrier (kJ/mol) | reaction energy (kJ/mol) | kind |
|---|---|---|---|
| C[Si](C)(Cl)C[SiH2]OOO | 62 ± 3 | -328 ± 3 | addition |
| C[Si](C)(Cl)C([SiH3])OOO | 107 ± 9 | -149 ± 3 | addition |
| COOO[Si](C)(Cl)C[SiH3] | 122 ± 9 | -264 ± 3 |  |